Computed reactions, easiest found (gas phase, electronic energies; relative to separate molecules; products apart, ions in contact; closed-shell steps only)

Start: [SiH3]CC1=CCCO1
→ C1COC2(C1)C[SiH2]2: activation energy 56 ± 1 kcal/mol   ΔE = +19 ± 1 kcal/mol
→ O=C(C[SiH3])C1CC1: activation energy 58 ± 1 kcal/mol   ΔE = +1 ± 1 kcal/mol  ([1,3] shift of a group)
→ C/C=C\C(=O)C[SiH3]: activation energy 66 ± 1 kcal/mol   ΔE = -3 ± 1 kcal/mol

Start: Cl/C=C/C12C=C(CC1)N=NC2
→ C=N/N=C1C=C(/C=C/Cl)CC\1: activation energy 24 ± 1 kcal/mol   ΔE = -63 ± 1 kcal/mol  (ring opening)
→ Cl/C=C/[C@@]12CCC3=NN(C1)[C@H]32: activation energy 27 ± 1 kcal/mol   ΔE = -10 ± 1 kcal/mol  (ring closure (ring of 4))
→ Cl/C=C/C12C=NN=C(CC1)C2: activation energy 59 ± 2 kcal/mol   ΔE = -32 ± 1 kcal/mol  ([1,5] hydrogen shift)
→ Cl/C=C/C12C=[NH+][N-]C(=C1)CC2: activation energy 59 ± 1 kcal/mol   ΔE = +13 ± 1 kcal/mol  ([1,2] hydrogen shift)

Start: C#CCCC(N)=O.NN
→ C#CCCC(N)(O)NN: activation energy 36 ± 1 kcal/mol   ΔE = -1 ± 1 kcal/mol  (addition)

Start: CC(N)=O.CO
→ COC(C)(N)O: activation energy 36 ± 1 kcal/mol   ΔE = +1 ± 1 kcal/mol
→ COC(C)=O.N: activation energy 39 ± 1 kcal/mol   ΔE = -4 ± 1 kcal/mol

Start: CC(Cl)(C[SiH3])ONCF
→ C=C(C[SiH3])ONCF.Cl: activation energy 29 ± 1 kcal/mol   ΔE = +22 ± 1 kcal/mol  (loss of hydrogen chloride)
→ C=NOC(C)(Cl)C[SiH3].F: activation energy 51 ± 1 kcal/mol   ΔE = +6 ± 1 kcal/mol  (loss of hydrogen fluoride)
→ CC(O)(Cl)C[SiH3].N=CF: activation energy 59 ± 1 kcal/mol   ΔE = -25 ± 1 kcal/mol
→ CC(=O)C[SiH3].FCNCl: activation energy 62 ± 2 kcal/mol   ΔE = -2 ± 1 kcal/mol

Start: C=NC(Br)(C#N)OC
→ CO/C(C#N)=N/CBr: activation energy 31 ± 1 kcal/mol   ΔE = -13 ± 1 kcal/mol  ([1,3] shift of a group)
→ C#N.COC(Br)=C=N: activation energy 60 ± 1 kcal/mol   ΔE = +33 ± 1 kcal/mol  (loss of hydrogen cyanide)
→ C=NC(=O)C#N.CBr: activation energy 67 ± 1 kcal/mol   ΔE = -1 ± 1 kcal/mol  (loss of bromomethane)
→ C=NC(Br)=C=N.C=O: activation energy 68 ± 1 kcal/mol   ΔE = +33 ± 1 kcal/mol  (loss of formaldehyde)
→ COC1(Br)N=CC1=N: activation energy 96 ± 1 kcal/mol   ΔE = +11 ± 1 kcal/mol

Start: NC(=O)CCCl.NO
→ NOC(N)(O)CCCl: activation energy 37 ± 1 kcal/mol   ΔE = -2 ± 1 kcal/mol  (addition)
→ N.O=C(CCCl)NO: activation energy 40 ± 1 kcal/mol   ΔE = -1 ± 1 kcal/mol
→ NC(O)(CCCl)NO: activation energy 45 ± 1 kcal/mol   ΔE = 0 ± 1 kcal/mol  (addition)
→ NC(=O)CC[NH2+]O.[Cl-]: activation energy 48 ± 1 kcal/mol   ΔE = -15 ± 1 kcal/mol  (substitution at carbon)

Start: OCC1(S)CCO1
→ OCCC(=S)CO: activation energy 35 ± 1 kcal/mol   ΔE = -10 ± 1 kcal/mol
→ C=C.O=C(S)CO: activation energy 60 ± 1 kcal/mol   ΔE = +2 ± 1 kcal/mol  (retro-[2+2] cycloaddition)
→ O/C=C1\CCO1.S: activation energy 64 ± 1 kcal/mol   ΔE = +26 ± 1 kcal/mol  (loss of hydrogen sulfide)
→ OCC1=CCO1.S: activation energy 64 ± 1 kcal/mol   ΔE = +30 ± 1 kcal/mol  (loss of hydrogen sulfide)
→ CCOC(=S)CO: activation energy 69 ± 1 kcal/mol   ΔE = -16 ± 1 kcal/mol

Start: C=CCNC(C)=O.[N-]=[N+]=N
→ C=CCNC(C)(O)N=[N+]=[N-]: activation energy 20 ± 1 kcal/mol   ΔE = +5 ± 1 kcal/mol  (addition)
→ CC(=O)NCC1CN1.N#N: activation energy 38 ± 1 kcal/mol   ΔE = -56 ± 1 kcal/mol
→ C=CCN=[N+]=[N-].CC(=N)O: activation energy 52 ± 1 kcal/mol   ΔE = +12 ± 1 kcal/mol
→ C=CCNC1(C)N=NNO1: activation energy 52 ± 1 kcal/mol   ΔE = +34 ± 1 kcal/mol  ([3+2] cycloaddition)

Start: CC1CNSCN1
→ C=NC(C)CNS: activation energy 58 ± 2 kcal/mol   ΔE = +17 ± 1 kcal/mol
→ CC1[CH-]NSC[NH2+]1: activation energy 78 ± 1 kcal/mol   ΔE = +75 ± 1 kcal/mol  (hydrogen shift)

Start: C#CC(Cl)=C=C=S
→ ClC1=C=CSC#C1: activation energy 32 ± 1 kcal/mol   ΔE = +27 ± 1 kcal/mol  (ring closure (ring of 6))
→ S=C=C=C=C=CCl: activation energy 53 ± 1 kcal/mol   ΔE = -2 ± 1 kcal/mol  ([1,3] shift of a group)
→ ClC12C#CSC1=C2: activation energy 87 ± 1 kcal/mol   ΔE = +76 ± 1 kcal/mol

Start: C=CC(=C)OC.CCCC(N)=O
→ C=CC(C)(OC)OC(=N)CCC: activation energy 48 ± 1 kcal/mol   ΔE = +1 ± 1 kcal/mol  (addition)